Easiest reactions found, calculated (electronic energies, gas phase; relative to separate molecules; machine-learned potential, ±1.8 kJ/mol)

{
 "reactant": "ClC1(Cl)CC1.O[C@H]1C(=S)[C@H]1F",
 "reactions_kj_mol": [
  {
   "product": "O[C@@H]1[C@H](F)[C@]12CCC(Cl)(Cl)S2",
   "barrier": 189,
   "reaction_energy": -253
  }
 ]
}

{
 "reactant": "F[C@@]1(Cl)[C@H]2C[C@H]21",
 "reactions_kj_mol": [
  {
   "product": "FC1=CCC1Cl",
   "barrier": 179,
   "reaction_energy": -74
  },
  {
   "product": "C=C/C=C(\\F)Cl",
   "barrier": 202,
   "reaction_energy": -105
  },
  {
   "product": "FC1CC=C1Cl",
   "barrier": 262,
   "reaction_energy": -75
  }
 ]
}